Calculated reaction path (electronic energies, gas phase; machine-learned potential, ±0.6 kcal/mol)

CSC(C)/N=C(\O)NN → C/C=N/C(=O)NN.CS (loss of methanethiol)

Start (Å)
C 2.371 0.192 -0.548
S 1.131 0.493 -1.822
C -0.331 0.915 -0.777
C -0.183 2.295 -0.169
N -0.627 -0.031 0.270
C -0.813 -1.261 -0.023
O -0.677 -1.861 -1.218
N -1.187 -2.168 0.933
N -1.750 -1.694 2.135
H 1.985 -0.496 0.200
H 2.678 1.122 -0.078
H 3.227 -0.255 -1.047
H -1.132 0.929 -1.525
H -1.098 2.549 0.364
H 0.634 2.306 0.551
H 0.007 3.041 -0.938
H -0.074 -1.307 -1.754
H -1.653 -2.980 0.567
H -0.984 -1.534 2.776
H -2.137 -0.774 1.944

Saddle point (Å), 20.5 kcal/mol above the start
C 2.348 0.071 -0.559
S 1.209 0.510 -1.883
C -0.548 0.956 -0.583
C -0.293 2.350 -0.095
N -0.627 0.005 0.359
C -0.796 -1.253 -0.097
O -0.530 -1.652 -1.268
N -1.204 -2.174 0.810
N -1.696 -1.850 2.081
H 1.766 -0.147 0.338
H 3.016 0.907 -0.379
H 2.924 -0.804 -0.848
H -1.200 0.870 -1.453
H -1.170 2.689 0.457
H 0.553 2.359 0.588
H -0.106 3.032 -0.920
H 0.409 -0.719 -1.798
H -1.410 -3.095 0.473
H -0.922 -1.499 2.630
H -2.340 -1.074 1.983

Product (Å), 5.8 kcal/mol from the start
C 2.592 0.236 -1.001
S 1.600 0.661 -2.453
C -0.909 0.908 -0.200
C -0.619 2.308 0.198
N -0.623 -0.080 0.554
C -0.882 -1.357 -0.014
O -0.689 -1.644 -1.184
N -1.316 -2.259 0.895
N -1.512 -2.024 2.262
H 1.986 0.247 -0.098
H 3.370 0.991 -0.919
H 3.057 -0.737 -1.122
H -1.371 0.742 -1.176
H -1.536 2.897 0.193
H -0.162 2.342 1.182
H 0.052 2.748 -0.541
H 0.725 -0.347 -2.326
H -1.423 -3.208 0.587
H -0.682 -1.576 2.630
H -2.272 -1.366 2.374

Changing bonds at start, saddle and product (Å; atoms numbered as listed): S2–C3 1.85, 2.23, 3.38; O7–H17 0.98, 1.43, 2.23; S2–H17 2.17, 1.47, 1.34